Easiest computed reactions found for [SiH3]CCl, by partner (electronic energies, gas phase; reactants and products apart; machine-learned potential, ±2 kJ/mol)

| partner | products | barrier (kJ/mol) | reaction energy (kJ/mol) |
|---|---|---|---|
| methyl hydroperoxide | COO[SiH2]CCl.[H][H] | 150 | -77 |
| methylborane | BC([SiH3])Cl.C | 127 | -22 |
| acetic acid | CC(=O)O[SiH2]CCl.[H][H] | 185 | -73 |
| furan | ClC[SiH2]C1C=CCO1 | 156 | -29 |
| boron trifluoride | FBF.F[SiH2]CCl | 104 | -3 |
| formonitrile oxide | [SiH3]O/N=C\CCl | 187 | -224 |